Isomers by computed energy, eV (electronic energies, gas phase; best shapes found; machine-learned potential, ±0.03 eV)

C/C(=C\N)CC([SiH3])=C=N  0.00
C=C(C)C1NC(=C[SiH3])N1  0.22
C=C(C)C(N)NC#C[SiH3]  0.54
C[C@]12C[C@@]1([SiH3])[C]N[C@H]2N  0.86

---

CC(C)=C(F)/N=C(\Br)CO  0.00
C=C(C)/C(F)=N\C(Br)CO  0.02
CC(C)=C(F)N/C(Br)=C/O  0.21
C[C@H]1C[C@@]1(F)/N=C(\Br)CO  0.56

---

C#CC1=C(C)C(=C)[SiH2]C1  0.00
C#CC1=C[SiH2]C(C)=C1C  0.12
C#CC1=C(C)C(C)=[SiH]C1  0.86
C#CC1=C(C)C(C)[SiH]=C1  1.09
C=C1[SiH2]C=C2C(=C)C12C  1.78

---

C=C1NNC(C)(C(=O)ON)O1  0.00
C=C=NNC(C)(O)C(=O)ON  0.83
C#CNNC(C)(O)C(=O)ON  1.46